[1,2] shift of a group: 6 computed examples (electronic energies, gas phase; closed-shell steps only)

(reaction energy; kJ/mol)
C[C@@H](N)[C@H](F)[BH2-][N+]#C[C@H]1NCS1>>CC(N)C(F)[BH2-]N=C=C[S+]1CN1  +129 ± 4
O=C1CCSN(CP)O1>>O=C1CC/S(=N\CP)O1  -43 ± 3
CCCCP(C)CN>>C=P(C)(N)CCCC  +30 ± 2
O=NC1=CCSN1Br>>O=NC1=CCS(Br)=N1  -37 ± 9
CCOC(=N)C(=O)N=O>>CCOC(=N)[N+]([O-])=C=O  +48 ± 9
C=CN1S[C@@H](F)[C@@H]1C>>C=C/N=S1/C(C)C1F  +121 ± 2